Calculated barriers (gas phase, electronic energies; ±0.7 kcal/mol)

Start: CSC/N=C/c1ccco1

| product | barrier (kcal/mol) |
|---|---|
| C=NCc1ccco1.C=S | 48 |